Calculated relative energies of isomers, kJ/mol (gas phase, electronic energies; best shapes found; from a machine-learned potential, ±3 kJ/mol)

| isomer | energy |
|---|---|
| C=C/C=C/C(=C=S)C#N | 0 |
| C=C/C=C\C(=C=S)C#N | 12 |
| N#CC(=C=S)C1C=CC1 | 61 |
| S=C=C=C=NC1C=CC1 | 141 |